Easiest calculated reactions found for COC(=O)OCN(C)C, by partner (gas phase, no zero-point energy; relative to separate molecules; products apart, ions in contact; closed-shell steps only; ±3 kJ/mol)

| partner | products | barrier (kJ/mol) | reaction energy (kJ/mol) |
|---|---|---|---|
| methylamine | CN(C)CO.CNC(=O)OC | 167 | -17 |
| hydrogen fluoride | COC(O)(F)OCN(C)C | 146 | 38 |
| nitrone | C=NC.COC1(OCN(C)C)OO1 | 246 | 247 |
| hydrazine | COC(O)(NN)OCN(C)C | 195 | 17 |
| hydrogen chloride | COC(O)(Cl)OCN(C)C | 100 | 41 |
| formonitrile oxide | C=[N+](C)C.COC(=O)O/C=N\[O-] | 118 | 88 |